Isomers, calculated energies in kJ/mol (gas phase, no zero-point energy; best shapes found)

| isomer | energy |
|---|---|
| CC(=O)OC[SiH2]c1ccc(Cl)cc1 | 0 |
| C[C@]1(O)OC[SiH]=C2C=CC(Cl)=C[C@H]21 | 246 ± 4 |
| C[C@]12OC[SiH2]C3=C[C@H]1C(Cl)=C[C@@H]3O2 | 259 ± 4 |

| isomer | energy |
|---|---|
| CCC(=O)O[SiH2]N | 0 |
| N[Si@H]1CC[C@@H](O)O1 | 12 ± 2 |
| N[Si@H]1CC[C@H](O)O1 | 15 ± 2 |
| N[SiH2]CCC(=O)O | 108 ± 2 |
| OC1(O)CC[SiH2]N1 | 158 ± 2 |
| N[SiH2]CC=C(O)O | 205 ± 2 |

| isomer | energy |
|---|---|
| COc1ccc([SiH](C)O)cc1 | 0 |
| COc1ccc(C[SiH2]O)cc1 | 45 ± 3 |
| COc1ccc([SiH2]CO)cc1 | 218 ± 3 |
| COC1=CC=C2[SiH2]COC2C1 | 307 ± 3 |
| COC1=C[C@H]2OC[SiH2][C@@H]2C=C1 | 336 ± 3 |

| isomer | energy |
|---|---|
| C=C(S)C(=C)/C(=N\C)NC | 0 |
| C/N=C(NC)\C(C)=C1/CS1 | 20 ± 3 |
| C=C(C(C)=[SH+])/C(=N\C)[N-]C | 206 ± 9 |